Loss of hydrogen fluoride: 5 computed examples (electronic energies, gas phase; closed-shell steps only; from a machine-learned potential)

barrier in kcal/mol
FCCP>>C1CP1.F  66.4 ± 0.3
FOC1OCCO1>>F.O=C1OCCO1  48.4 ± 2.1
FC(F)(F)PCS>>F.FC(F)=PCS  63.8 ± 0.5
CC(CF)CCF>>F.FCC1CCC1  99.6 ± 0.5
CCC1(F)C=C(C)CO1>>C/C=C1/C=C(C)CO1.F  46.6 ± 0.6